Isomers, calculated energies in kcal/mol (gas phase, electronic energies; best shapes found; machine-learned potential, ±0.8 kcal/mol)

isomer,energy
O/N=C(\CBr)c1cccs1,0
[O-]/[NH+]=C(\CBr)c1cccs1,10
O=NC(CBr)c1cccs1,21

isomer,energy
CC(C)C/C(=N/O)c1ccco1,0
CC(C)C/C(N=O)=C1/CC=CO1,26
C[C@@H]1C/C(=N/O)[C@@H]2C=C[C@@H](C1)O2,60